Calculated reactions, lowest barriers found (gas phase, electronic energies; relative to separate molecules; products apart, ions in contact; machine-learned potential)

# ClC1OS1.O/C=C1\CCN1

| product | barrier (kcal/mol) | reaction energy (kcal/mol) |
|---|---|---|
| Cl.O=CSC(O)C1=NCC1 | -6.7 ± 0.7 | -52.8 ± 0.7 |
| O[C@H](Cl)S[C@@H](O)C1=NCC1 | 6.6 ± 0.7 | -56.9 ± 0.7 |
| OC([S-])Cl.[OH+]=CC1=NCC1 | 21.9 ± 2.1 | -3.8 ± 2.1 |

# C=NC1CC=N1

| product | barrier (kcal/mol) | reaction energy (kcal/mol) |
|---|---|---|
| C=C/N=C/N=C | 30.1 ± 0.4 | -7.5 ± 0.4 |
| C1=NCN=CC1 | 44.2 ± 2.0 | -27.4 ± 0.4 |
| C#N.C=CN=C | 44.2 ± 2.0 | 0.3 ± 0.4 |
| C#N.C1=NCC1 | 49.9 ± 0.5 | 5.8 ± 0.4 |
| C=[NH+]C1C=C[N-]1 | 64.5 ± 0.4 | 47.8 ± 0.5 |
| [C-]#[N+]C(C)N=C | 75.5 ± 0.5 | -8.4 ± 0.4 |